Lowest calculated barriers found (gas phase, no zero-point energy; relative to separate molecules; from a machine-learned potential)

C1=CCC=C1.N/C=C/C=O
→ N[C@@H]1[C@@H](C=O)[C@H]2C=C[C@@H]1C2: barrier 21.3 ± 0.7 kcal/mol   energy change -16.6 ± 0.7 kcal/mol  ([4+2] cycloaddition)
→ N/C=C/C(O)C1C=CC=C1: barrier 28.0 ± 0.7 kcal/mol   energy change -7.3 ± 0.7 kcal/mol  (addition)
→ NC(CC=O)C1C=CC=C1: barrier 31.7 ± 0.7 kcal/mol   energy change -12.2 ± 0.7 kcal/mol  (addition)
→ NC(/C=C\O)C1C=CC=C1: barrier 33.7 ± 0.7 kcal/mol   energy change -9.0 ± 0.7 kcal/mol  (addition)
→ N/C=C/COC1C=CC=C1: barrier 53.8 ± 0.7 kcal/mol   energy change 8.1 ± 0.7 kcal/mol  (addition)

---

C1=CCC=C1.O=C/C=C/c1cccs1
→ C1=C[C@@H]2[C@H](C1)OC=C[C@@H]2c1cccs1: barrier 25.3 ± 1.0 kcal/mol   energy change -17.8 ± 1.0 kcal/mol  ([4+2] cycloaddition)
→ C1=CCC(OC/C=C/c2cccs2)C=1: barrier 107.3 ± 1.1 kcal/mol   energy change 65.6 ± 2.2 kcal/mol  (addition)

---

C1=CCC=C1.C=CC=O
→ O=C[C@@H]1C[C@H]2C=C[C@@H]1C2: barrier 13.1 ± 0.4 kcal/mol   energy change -26.6 ± 0.4 kcal/mol  ([4+2] cycloaddition)
→ C1=CO[C@@H]2C=CC[C@@H]2C1: barrier 20.6 ± 0.4 kcal/mol   energy change -22.5 ± 0.4 kcal/mol  ([4+2] cycloaddition)
→ CC(C=O)C1C=CC=C1: barrier 27.8 ± 0.4 kcal/mol   energy change -22.7 ± 0.4 kcal/mol  (addition)
→ O=CCCC1C=CC=C1: barrier 30.7 ± 0.4 kcal/mol   energy change -21.9 ± 0.4 kcal/mol  (addition)
→ O/C=C\CC1=CCC=C1: barrier 39.3 ± 0.4 kcal/mol   energy change -17.8 ± 0.4 kcal/mol  (addition)
→ C=CC(=O)C1C=CCC1: barrier 40.2 ± 0.4 kcal/mol   energy change -23.0 ± 0.4 kcal/mol  (addition)
→ C=CCOC1C=CC=C1: barrier 48.9 ± 0.4 kcal/mol   energy change 3.1 ± 0.4 kcal/mol  (addition)

---

C1=CCC=C1.N#C/C=C\C=O
→ N#C[C@@H]1[C@H](C=O)[C@@H]2C=C[C@H]1C2: barrier 10.9 ± 0.8 kcal/mol   energy change -27.2 ± 0.8 kcal/mol  ([4+2] cycloaddition)
→ N#CC(CC=O)C1C=CC=C1: barrier 32.0 ± 0.8 kcal/mol   energy change -22.0 ± 0.8 kcal/mol  (addition)
→ O=C[C@@H]1C=C=N[C@@H]2C=CC[C@H]12: barrier 32.2 ± 0.8 kcal/mol   energy change 17.4 ± 0.8 kcal/mol  ([4+2] cycloaddition)
→ N#CCC(C=O)C1C=CC=C1: barrier 32.2 ± 0.8 kcal/mol   energy change -23.8 ± 0.8 kcal/mol  (addition)
→ N#C/C=C\C(=O)C1C=CCC1: barrier 37.9 ± 0.8 kcal/mol   energy change -24.0 ± 0.8 kcal/mol  (addition)
→ N#C[C@@H](C=C=O)[C@@H]1C=CCC1: barrier 41.4 ± 0.9 kcal/mol   energy change -19.0 ± 0.8 kcal/mol  (addition)

---

C1=CCC=C1.CN(C)/C=C\C=O
→ CN(C)[C@@H]1[C@H](C=O)[C@@H]2C=C[C@H]1C2: barrier 24.0 ± 0.9 kcal/mol   energy change -18.9 ± 0.9 kcal/mol  ([4+2] cycloaddition)
→ C[C@@H]1C=C[C@H](N(C)/C=C\C=O)C1: barrier 93.6 ± 2.2 kcal/mol   energy change -22.6 ± 0.8 kcal/mol
→ CN(C)/C=C\COC1C=C=CC1: barrier 110.3 ± 1.1 kcal/mol   energy change 67.3 ± 2.2 kcal/mol  (addition)

---

C/C=C/C=O.C1=CCC=C1
→ C[C@@H]1[C@@H](C=O)[C@@H]2C=C[C@H]1C2: barrier 16.9 ± 0.4 kcal/mol   energy change -24.0 ± 0.4 kcal/mol  ([4+2] cycloaddition)
→ C[C@@H]1[C@@H](C=O)[C@H]2C=C[C@@H]1C2: barrier 17.1 ± 0.4 kcal/mol   energy change -23.5 ± 0.4 kcal/mol  ([4+2] cycloaddition)
→ C/C=C/[C@@H]1O[C@@H]2C=C[C@H]1C2: barrier 23.6 ± 0.4 kcal/mol   energy change -5.7 ± 0.4 kcal/mol  ([4+2] cycloaddition)
→ C/C=C/C(O)C1C=CC=C1: barrier 27.8 ± 0.4 kcal/mol   energy change -9.9 ± 0.4 kcal/mol  (addition)
→ CCC(C=O)C1C=CC=C1: barrier 30.3 ± 0.5 kcal/mol   energy change -18.6 ± 0.4 kcal/mol  (addition)
→ CC(CC=O)C1C=CC=C1: barrier 32.9 ± 0.4 kcal/mol   energy change -19.3 ± 0.4 kcal/mol  (addition)
→ C=C[C@@H](C=O)[C@@H]1C=CCC1: barrier 34.5 ± 0.4 kcal/mol   energy change -12.6 ± 0.4 kcal/mol  (addition)
→ C=CC(C=O)C1CC=CC1: barrier 35.7 ± 0.4 kcal/mol   energy change -13.6 ± 0.4 kcal/mol  (addition)

---

C1=CCC=C1.O=C/C=C/OC(F)(F)F
→ FC(F)(F)O[C@@H]1C=CO[C@@H]2CC=C[C@H]12: barrier 23.3 ± 1.0 kcal/mol   energy change -24.3 ± 1.0 kcal/mol  ([4+2] cycloaddition)

---

C1=CCC=C1.CC#C/C=C\C=O
→ CC1=C(/C=C\C=O)[C@@H]2C=C[C@H]1C2: barrier 20.3 ± 0.5 kcal/mol   energy change -32.2 ± 0.5 kcal/mol  ([4+2] cycloaddition)
→ CC1=C=C[C@@H](C=O)[C@@H]2C=CC[C@H]12: barrier 27.8 ± 0.5 kcal/mol   energy change -13.2 ± 0.5 kcal/mol  ([4+2] cycloaddition)
→ CC1=C=C[C@@H](C=O)[C@H]2CC=C[C@@H]12: barrier 36.1 ± 0.5 kcal/mol   energy change -10.1 ± 0.5 kcal/mol  ([4+2] cycloaddition)

---

C1=CCC=C1.O=C/C=C/CC(=O)O
→ O=C[C@@H]1[C@@H](CC(=O)O)[C@@H]2C=C[C@H]1C2: barrier 14.4 ± 0.5 kcal/mol   energy change -26.1 ± 0.5 kcal/mol  ([4+2] cycloaddition)
→ O=C[C@@H]1[C@@H](CC(=O)O)[C@H]2C=C[C@@H]1C2: barrier 14.9 ± 0.5 kcal/mol   energy change -26.9 ± 0.5 kcal/mol  ([4+2] cycloaddition)
→ O=C(O)CC(/C=C\O)C1=CCC=C1: barrier 37.3 ± 0.5 kcal/mol   energy change -19.8 ± 0.5 kcal/mol  (addition)
→ O=C(O)C/C=C/C(=O)C1C=CCC1: barrier 42.1 ± 0.6 kcal/mol   energy change -24.2 ± 0.5 kcal/mol  (addition)
→ O=C(O)C/C=C/COC1C=CC=C1: barrier 50.2 ± 0.6 kcal/mol   energy change 3.6 ± 0.5 kcal/mol  (addition)

---

C1=CCC=C1.O=C/C=C\Cl
→ O=C[C@@H]1[C@H](Cl)[C@H]2C=C[C@@H]1C2: barrier 16.9 ± 0.7 kcal/mol   energy change -28.3 ± 0.7 kcal/mol  ([4+2] cycloaddition)
→ OC(/C=C\Cl)C1C=CC=C1: barrier 29.1 ± 0.7 kcal/mol   energy change -13.6 ± 0.7 kcal/mol  (addition)
→ O=CC(CCl)C1C=CC=C1: barrier 30.3 ± 0.8 kcal/mol   energy change -23.9 ± 0.7 kcal/mol  (addition)
→ Cl/C=C\COC1C=CC=C1: barrier 46.1 ± 0.7 kcal/mol   energy change 0.7 ± 0.7 kcal/mol  (addition)

---

C1=CCC=C1.CC(C)/C=C/C=O
→ CC(C)[C@@H]1[C@@H](C=O)[C@H]2C=C[C@@H]1C2: barrier 16.6 ± 0.5 kcal/mol   energy change -23.5 ± 0.5 kcal/mol  ([4+2] cycloaddition)
→ CC(C)[C@@H]1C=CO[C@H]2CC=C[C@H]21: barrier 29.9 ± 0.5 kcal/mol   energy change -20.3 ± 0.5 kcal/mol  ([4+2] cycloaddition)
→ CC(C)/C=C(/C=O)C1C=CCC1: barrier 46.0 ± 0.5 kcal/mol   energy change -20.7 ± 0.5 kcal/mol  (addition)

---

C1=CCC=C1.O=C/C=C/c1ccco1
→ O=C[C@@H]1[C@@H](c2ccco2)[C@@H]2C=C[C@H]1C2: barrier 15.2 ± 0.6 kcal/mol   energy change -21.2 ± 0.6 kcal/mol  ([4+2] cycloaddition)
→ C1=C[C@@H]2[C@H](C1)OC=C[C@@H]2c1ccco1: barrier 26.1 ± 0.6 kcal/mol   energy change -17.8 ± 0.6 kcal/mol  ([4+2] cycloaddition)
→ O=C=CC(c1ccco1)C1CC=CC1: barrier 38.7 ± 0.7 kcal/mol   energy change -12.6 ± 0.6 kcal/mol  (addition)